Loss of methanol: 6 computed examples (electronic energies, gas phase; products apart; closed-shell steps only; ±0.6 kcal/mol)

(reaction energy, barrier; kcal/mol)
- CO[C@]1(N)[C@H](C)[C@@]1(O)[SiH3] → CC([C]N)C(=O)[SiH3].CO: 34.5, 52.9
- C/N=C/OC(C)(C)OC → C=C(C)O/C=N/C.CO: 22.1, 70.8
- CCNC(CC(C)C)OC → CC/N=C\CC(C)C.CO: 16.6, 51.8
- CON1C=C(O)C1NO → CO.O=C1C=NC1NO: -27.8, 49.6
- CC[C@](C)(P)[C@](C)(O)OC → CCC(C)(P)C(C)=O.CO: 7.0, 42.0
- COC1(OC)CCCS1 → CO.COC1=CCCS1: 20.9, 72.3